Easiest reactions found, calculated (electronic energies, gas phase; reactants and products apart; closed-shell steps only; from a machine-learned potential)

CC1=C(O)N(C)[SiH](C)NC1=S
* CC1=C(O)N(C)[SiH](C)N=C1S, Ea = 1.44 ± 0.03 eV   reaction energy 0.46 ± 0.03 eV
* CC1=C([S-])N[SiH](C)[NH+](C)C1=O, Ea = 1.76 ± 0.04 eV   reaction energy 0.80 ± 0.04 eV
* C[C@H]1C(=O)N(C)[Si@H](C)NC1=S, Ea = 2.15 ± 0.04 eV   reaction energy -0.60 ± 0.03 eV
* C[C@H]1C([S-])=N[Si@@H](C)[N+](C)=C1O, Ea = 2.93 ± 0.03 eV   reaction energy 1.16 ± 0.03 eV
* C[SiH]1N=C(O)C(C)(C)C(=S)N1, Ea = 3.07 ± 0.09 eV   reaction energy -0.43 ± 0.03 eV
* CC1=C([S-])[NH+]=[Si](C)N(C)C1O, Ea = 3.23 ± 0.03 eV   reaction energy 2.08 ± 0.03 eV

COC12CCC(C)=C1C2
* COC1=CC=C(C)CC1, Ea = 2.41 ± 0.02 eV   reaction energy -2.42 ± 0.02 eV
* COC1C=C=C(C)CC1, Ea = 2.50 ± 0.02 eV   reaction energy -0.40 ± 0.02 eV
* C=O.CC1CCC2=C1C2, Ea = 2.77 ± 0.02 eV   reaction energy 1.00 ± 0.02 eV

C=CCC(=O)NO[SiH](C)C
* C=CC.C[SiH](C)ON=C=O, Ea = 2.57 ± 0.03 eV   reaction energy 1.16 ± 0.03 eV
* C=CC/C(O)=[NH+]/[Si](C)(C)[O-], Ea = 3.10 ± 0.09 eV   reaction energy -1.52 ± 0.03 eV
* C#C.C=C(O)NO[SiH](C)C, Ea = 3.54 ± 0.03 eV   reaction energy 2.54 ± 0.03 eV

C=CCC1=NC1.N#CNC=C=N
* C[C@H](CC1=NC1)[C@H](C#N)NC#N, Ea = 0.82 ± 0.04 eV   reaction energy -2.35 ± 0.04 eV
* CC(CC1=NC1)N=C=NC=C=N, Ea = 1.24 ± 0.04 eV   reaction energy -0.92 ± 0.04 eV

SC12CCC1=C(Cl)C2
* C=C(Cl)C1=C(S)CC1, Ea = 1.26 ± 0.03 eV   reaction energy -1.38 ± 0.03 eV
* Cl[C@H]1C[C@@]23CC[C@@]12S3, Ea = 2.56 ± 0.03 eV   reaction energy -0.23 ± 0.02 eV

NCN1SCC2=C1CC=C2S
* NCN1SCC2=C(S)CC=C21, Ea = 1.48 ± 0.03 eV   reaction energy -0.02 ± 0.03 eV
* C=N.SC1=CCC2=NSCC12, Ea = 1.79 ± 0.03 eV   reaction energy 0.58 ± 0.03 eV
* C=N.SC1=C2CSN=C2CC1, Ea = 2.05 ± 0.03 eV   reaction energy 0.27 ± 0.03 eV
* NCN1SCC2=C1CCC2=S, Ea = 2.31 ± 0.03 eV   reaction energy -0.59 ± 0.03 eV